Easiest reactions found, calculated (gas phase, electronic energies; products apart; ±0.6 kcal/mol)

reaction, barrier, reaction energy (kcal/mol)
CC[C@@]1(NC)OC[C@@H]1C>>C=CC.CCC(=O)NC,52.9,-10.8
CC[C@@]1(NC)OC[C@@H]1C>>C/N=C1\OCC1C.CC,96.3,10.3
C=C=C(O)/N=C(/C)O>>C=C/C(O)=N\C(C)=O,11.4,-31.0
C=C=C(O)/N=C(/C)O>>C=C=C=NC(C)=O.O,32.0,20.3
C=C=C(O)/N=C(/C)O>>C=CC(=O)NC(C)=O,38.6,-43.5
C=C=C(O)/N=C(/C)O>>C=C=C(O)NC(=C)O,71.2,16.6